Computed reactions, easiest found (gas phase, electronic energies; ±2 kJ/mol)

From C=C(Br)/C([SiH3])=C\C
1. C=C/C([SiH3])=C(\C)Br; ΔE = -1 kJ/mol, barrier 158 kJ/mol